Substituent effects on [R]c1ccnc(O)c1 ([1,3] hydrogen shift), calculated (electronic energies, gas phase; closed-shell steps only; lowest routes found; from a machine-learned potential)

R = methylsulfinyl: CS(=O)c1ccnc(O)c1 → CS(=O)C1=CC=NC(=O)C1

| R | barrier (kJ/mol) | reaction energy (kJ/mol) |
|---|---|---|
| mercapto | 304 ± 2 | +95 ± 2 |
| amino | 295 ± 2 | +88 ± 2 |
| methoxymethyl | 309 ± 3 | +96 ± 3 |
| silyl | 309 ± 2 | +98 ± 2 |
| aminomethyl | 309 ± 3 | +95 ± 3 |
| bromo | 310 ± 2 | +99 ± 2 |
| methylsulfinyl | 308 ± 3 | +98 ± 3 |
| trifluoromethoxy | 310 ± 4 | +97 ± 4 |
| isopropyl | 310 ± 3 | +97 ± 3 |
| methoxy | 303 ± 3 | +88 ± 3 |
| ethyl | 309 ± 3 | +96 ± 3 |
| carbamoyl | 309 ± 3 | +101 ± 3 |
| 2-oxopropyl | 311 ± 3 | +97 ± 3 |
| fluoromethyl | 310 ± 3 | +98 ± 3 |
| formyl | 317 ± 3 | +98 ± 3 |
| carboxymethyl | 309 ± 3 | +95 ± 3 |
| cyclopropyl | 308 ± 3 | +100 ± 3 |
| trifluoromethyl | 315 ± 3 | +101 ± 3 |
| acetoxy | 310 ± 3 | +95 ± 3 |
| vinyl | 304 ± 3 | +90 ± 3 |
| 4-pyridyl | 313 ± 4 | +100 ± 4 |
| 2-hydroxyethyl | 309 ± 3 | +96 ± 3 |
| 4-(trifluoromethyl)phenyl | 313 ± 5 | +100 ± 5 |
| propargyl | 310 ± 3 | +93 ± 3 |
| methylthio | 303 ± 3 | +99 ± 3 |
| fluoro | 311 ± 2 | +100 ± 2 |
| hydroxymethyl | 310 ± 3 | +97 ± 3 |
| cyano | 316 ± 3 | +104 ± 3 |
| H | 313 ± 2 | +104 ± 2 |
| tert-butyl | 309 ± 3 | +95 ± 3 |
| chloromethyl | 310 ± 3 | +96 ± 3 |
| cyanomethyl | 313 ± 3 | +98 ± 3 |
| propynyl | 309 ± 3 | +96 ± 3 |
| dimethylphosphino | 304 ± 3 | +94 ± 3 |
| methyl | 308 ± 2 | +96 ± 2 |